Computed reactions, easiest found (electronic energies, gas phase; reactants and products apart; machine-learned potential)

Start: NNC1=CC(=O)C1N
1. N/C=C(/C=C=O)NN; activation energy 104 ± 2 kJ/mol   energy change 40 ± 2 kJ/mol  (ring opening)
2. N/C=C(\C=C=O)NN; activation energy 144 ± 2 kJ/mol   energy change 36 ± 2 kJ/mol  (ring opening)
3. NN[C@]12CC(=O)[C@H]1N2; activation energy 331 ± 3 kJ/mol   energy change 112 ± 2 kJ/mol
4. N/N=C1/CC(=O)C1N; activation energy 343 ± 2 kJ/mol   energy change 6 ± 2 kJ/mol  ([1,3] hydrogen shift)


Start: N=CC/C=C/O.O=NPC=S
1. N=CCCC=O.O/N=P/C=S; activation energy 44 ± 9 kJ/mol   energy change -88 ± 9 kJ/mol
2. N=CC/C=C/OSCPN=O; activation energy 183 ± 3 kJ/mol   energy change -23 ± 9 kJ/mol  (addition)